Isomers by computed energy, kJ/mol (gas phase, no zero-point energy; best shapes found)

| isomer | energy |
|---|---|
| N#C/C=C\Br | 0 |
| [C-]#[N+]/C=C\Br | 95 ± 1 |
| N=C=C=CBr | 154 ± 1 |

| isomer | energy |
|---|---|
| C=C(C)[C@@](C)(Cl)[C@H](O)SC | 0 |
| CS[C@H]1OC(C)(C)[C@@]1(C)Cl | 9 ± 3 |
| CS[C@@H](O)[C@@]1(C)C[C@@]1(C)Cl | 27 ± 3 |

| isomer | energy |
|---|---|
| CC(S/C(S)=C/N)C(=O)S | 0 |
| C[C@@H]1S[C@@H](S)[C@H](N)OC1=S | 8 ± 3 |
| C[C@@H]1S[C@@H](S)[C@@H]2N[C@@]1(S)O2 | 84 ± 3 |
| CC1[SH+]C([S-])C(N)OC1=S | 169 ± 3 |

| isomer | energy |
|---|---|
| C=C/C=C/C1(N)CS1 | 0 |
| C=CCC1=C(N)CS1 | 20 ± 2 |
| NC1=C=CCCSC1 | 50 ± 2 |
| C=CC=C=C(N)CS | 64 ± 2 |
| C/C=C\C1=C(CS)N1 | 211 ± 2 |

| isomer | energy |
|---|---|
| CC(C)=C(C)OPS | 0 |
| C=C(PO)C(C)(C)S | 48 ± 2 |
| C/C(=[PH+]\[O-])C(C)(C)S | 63 ± 2 |
| CC(C)(S)C1(C)OP1 | 77 ± 2 |

| isomer | energy |
|---|---|
| CC(=O)/C=C/Br | 0 |
| C=C(O)/C=C/Br | 39 ± 2 |
| CC(O)=C=CBr | 102 ± 2 |
| CC1=CC(Br)O1 | 102 ± 2 |
| O=C1CC1CBr | 102 ± 2 |

| isomer | energy |
|---|---|
| CC1NCSP1 | 0 |
| CNC(C)P=S | 53 ± 2 |
| C=NC(C)PS | 64 ± 2 |
| C/C=N/CSP | 76 ± 2 |
| C/C=N\CSP | 91 ± 2 |
| C=[NH+]C(C)P[S-] | 126 ± 2 |
| CC1[NH2+]CS[P-]1 | 158 ± 2 |

| isomer | energy |
|---|---|
| CN[C@H]1NC[C@@H](O)[C@H]1CN | 0 |
| CN[C@@]1(CN)CNC[C@H]1O | 16 ± 3 |
| CNC1(CN)C[NH2+]C[C-]1O | 286 ± 3 |

| isomer | energy |
|---|---|
| CCNC(=C=C=O)CS | 0 |
| C/C=N/C(C#CO)CS | 127 ± 3 |
| CC/N=C(/C#CO)CS | 135 ± 3 |
| CCNC1(C#CO)CS1 | 148 ± 3 |
| OC=C=C(CS)N1CC1 | 165 ± 3 |

| isomer | energy |
|---|---|
| SC(Br)=C=CCl | 0 |
| SC=C=C(Cl)Br | 2 ± 2 |
| SC(Cl)C#CBr | 34 ± 2 |
| S/C=C(/Cl)[C]Br | 127 ± 2 |